Calculated reaction energies (electronic energies, gas phase; relative to the pair in contact; products in contact; ±3 kJ/mol)

**C=C[O-].ClCCc1ccncc1**
1. C=COCCc1ccncc1.[Cl-]; ΔE = -87 kJ/mol
2. C=CCl.C=C[O-].c1ccncc1; ΔE = +107 kJ/mol

**C=[N+]([O-])[O-].CN(C)/C=C/CO**
1. C=[N+]([O-])OC.C[N-]/C=C/CO; ΔE = +162 kJ/mol
2. CC[N+](=O)[O-].C[N-]/C=C/CO; ΔE = +40 kJ/mol
3. CN(C)C[N+](=O)[O-].[CH-]=CCO; ΔE = +240 kJ/mol

**ClCCC1CC1.[C-]#N**
1. N#CCCC1CC1.[Cl-]; ΔE = -153 kJ/mol
2. C#N.C=CC1CC1.[Cl-]; ΔE = -68 kJ/mol
3. [CH2-]C(CC#N)CCCl; ΔE = +89 kJ/mol
4. [CH2-]CC(C#N)CCCl; ΔE = +100 kJ/mol